Calculated start, saddle point and product (electronic energies, gas phase; machine-learned potential, ±0.6 kcal/mol)

CN1CSC1(Cl)CCl → CN1CS/C1=C\Cl.Cl (loss of hydrogen chloride)

Reactant (Å):
C 1.67 -0.42 -0.00
N 0.39 0.09 -0.46
C -0.08 -0.22 -1.80
S -1.81 -0.05 -1.25
C -0.81 -0.15 0.25
Cl -0.90 -1.86 1.00
C -1.10 0.75 1.44
Cl -1.09 2.46 0.99
H 1.68 -1.51 0.06
H 1.88 -0.01 0.98
H 2.44 -0.08 -0.68
H 0.22 0.51 -2.55
H 0.14 -1.24 -2.13
H -0.34 0.60 2.20
H -2.08 0.51 1.85

Transition state (Å), 21.3 kcal/mol above it:
C 1.60 -0.54 0.10
N 0.49 0.10 -0.58
C -0.01 -0.19 -1.91
S -1.53 0.76 -1.51
C -0.57 0.71 -0.07
Cl -1.17 -1.98 1.56
C -0.93 0.92 1.27
Cl -2.35 1.92 1.49
H 1.27 -1.49 0.55
H 1.96 0.12 0.89
H 2.40 -0.71 -0.62
H 0.59 0.23 -2.72
H -0.22 -1.25 -2.05
H -0.13 1.15 1.97
H -1.18 -0.38 1.51

Product (Å), at 11.9 kcal/mol:
C 1.61 -0.46 0.15
N 0.67 0.33 -0.61
C 0.06 -0.19 -1.83
S -1.50 0.72 -1.45
C -0.48 0.86 -0.03
Cl -1.63 -2.24 1.14
C -0.75 1.25 1.22
Cl -2.31 1.90 1.60
H 1.16 -1.37 0.55
H 2.00 0.14 0.97
H 2.45 -0.72 -0.50
H 0.55 0.12 -2.75
H -0.11 -1.27 -1.81
H -0.03 1.25 2.02
H -1.47 -0.97 1.22

Bond lengths, start to saddle to product (Å; atoms in order): C5–Cl6 1.87, 3.20, 3.51; C7–H15 1.09, 1.34, 2.33; Cl6–H15 2.77, 1.60, 1.29